Calculated barriers (gas phase, electronic energies; closed-shell steps only)

CC1(F)CSC1
* CC1(CF)CS1, activation energy 2.55 ± 0.02 eV
* C=C1CSC1.F, activation energy 2.68 ± 0.02 eV  (loss of hydrogen fluoride)
* C=C(C)F.C=S, activation energy 2.74 ± 0.09 eV  (retro-[2+2] cycloaddition)
* CC1=CSC1.F, activation energy 2.85 ± 0.02 eV  (loss of hydrogen fluoride)
* C[C@@]1(F)C[C@H]1S, activation energy 3.51 ± 0.02 eV

CP(C)COONSO
* CP(C)CO[NH+]([O-])SO, activation energy 0.75 ± 0.09 eV  ([1,2] shift of a group)
* CP(C)C[O-].O=[NH+]SO, activation energy 0.77 ± 0.09 eV  (dissociation)

CCC(=S)N(O)C1C=CC1
* C=C/C=C/N(O)C(=S)CC, activation energy 1.20 ± 0.03 eV  (ring opening)
* CC/C(=N\O)SC1C=CC1, activation energy 1.81 ± 0.03 eV  ([3,3] sigmatropic shift)
* CCC(=S)/N=C1\C=CC1.O, activation energy 2.98 ± 0.03 eV  (loss of water)

C=C(C)C(=C)/C=C(/C)NS
* C=C(C)/C(C)=C/C(C)=N/S, activation energy 1.08 ± 0.03 eV  ([1,5] hydrogen shift)
* C=C1C=C(C)N(S)C1(C)C, activation energy 2.04 ± 0.09 eV